Calculated reactions (gas phase, no zero-point energy; machine-learned potential)

{
  "reactant": "C[C@@H]1C(Cl)[C@H]1C",
  "reactions_kj_mol": [
    {
      "product": "C/C=C\\C(C)Cl",
      "barrier": 206,
      "error": 9
    },
    {
      "product": "C=CC(C)CCl",
      "barrier": 291,
      "error": 2
    },
    {
      "product": "C/C=C(\\C)CCl",
      "barrier": 302,
      "error": 9
    },
    {
      "product": "CC1=CC1C.Cl",
      "barrier": 322,
      "error": 2,
      "type": "loss of hydrogen chloride"
    }
  ]
}